[1,3] hydrogen shift, calculated (gas phase, no zero-point energy; closed-shell steps only; from a machine-learned potential)

(reaction energy, barrier; kcal/mol)
C=C(N)C1(S)CSCN1C>>C=C(N)C1([S-])CSC[NH+]1C  12.5 ± 0.7  28.1 ± 0.7
CC(N)(F)/N=C/S>>CC(N)(F)NC=S  -8.8 ± 0.5  29.4 ± 0.5
CC#CC(N)(S)ONC>>CC#CC([NH3+])([S-])ONC  14.2 ± 0.6  29.4 ± 0.6
CC1=C(S)C(F)(S)NN1>>CC1=C(S)C(F)([S-])[NH2+]N1  20.2 ± 0.6  33.0 ± 0.6
O=C1CC(F)OCN1>>OC1=NCOC(F)C1  6.4 ± 0.6  43.6 ± 0.6
C=C(S)C(=S)CC>>CCC(=S)C(C)=S  -2.2 ± 0.5  56.6 ± 0.5
OCC1=C=C[SiH2]CC1>>O/C=C1\C=C[SiH2]CC1  -34.2 ± 0.6  56.7 ± 0.6
COCC(C)(F)C=S>>C/[O+]=C/C(C)(F)C[S-]  46.1 ± 2.1  59.5 ± 0.6
CC1COC=CC1=S>>CC1=C(S)C=COC1  8.9 ± 0.6  62.6 ± 0.6
CS/C(=C\Cl)CC=S>>CS/C(=C\C=S)CCl  -7.2 ± 0.6  64.4 ± 0.6
C=CC(=O)C[Si](C)(C)F>>C=C/C(O)=C\[Si](C)(C)F  8.6 ± 0.6  64.9 ± 0.6
CC/C(=C/O)C(O)ON>>CC[C@@H](C=O)[C@H](O)ON  -5.2 ± 0.6  67.1 ± 0.6
C[C@@]1(N)CC[C@H]1O>>CC1([NH3+])CC[C-]1O  71.9 ± 0.5  73.9 ± 0.5
C=C(C)CC(=S)C(C)CC>>CCC(C)C(=S)C=C(C)C  -2.4 ± 0.7  76.3 ± 0.7
CN1C(=O)CCC1=C=C=O>>CN1C(=C=C=O)CC=C1O  25.2 ± 0.7  80.4 ± 0.7
CO[C@@]1(C)NC[C@@H]1N>>CO[C@@]1(C)N[CH-][C@@H]1[NH3+]  82.4 ± 0.6  83.0 ± 0.6